[1,5] hydrogen shift: 14 computed examples (gas phase, electronic energies; closed-shell steps only; from a machine-learned potential, ±0.6 kcal/mol)

(barrier, reaction energy; kcal/mol)
O=C1OCCN/C1=C/O → O=CC1=C(O)OCCN1: 8, 7
CC#CC/C=N\C=O → CC#C/C=C/N=C\O: 29, 0
C=C(ON)/C(C)=N/C(N)=O → C=C(/N=C(/N)O)C(=C)ON: 31, 12
C=C1C=CC/C1=C/CC → C/C=C/C1=C(C)C=CC1: 35, -7
C=C=C=C(S)CF → CC#C/C(S)=C/F: 59, -11
C=C=C=C(F)C1C=CO1 → CC#C/C(F)=C1\C=CO1: 61, -10
CCN=C=CSCC → C/C=N/[C-]=C\[SH+]CC: 62, 60
C=NC#CC(C)O → CN=C=C=C(C)O: 68, -9
NCC1=CC(=S)CC1 → N/C=C1/C=C(S)CC1: 71, 2
C/C=C1\CC=C1N=O → C/C=C1C=CC\1=N/O: 79, -15
ClC#CC1=CCCO1 → ClC=C=C1C=CCO1: 82, -8
CC1=NC(=O)C=NC1 → C=C1CN=CC(O)=N1: 90, 6
C/C(CCN)=C(\O)C#N → C=C(CCN)C(O)=C=N: 95, 32
Cc1oc2ncc(C)[c-]2[s+]1 → C=C1C=NC2OC(C)=[S+][C-]12: 102, 30